Retro-[2+1] cycloaddition, calculated barrier and reaction energy (gas phase, no zero-point energy; products apart; from a machine-learned potential)

barrier, reaction energy in kcal/mol
- CCCC1=NC1=N → CCCC#N.[C-]#[NH+]: 19.1 ± 0.5, -15.2 ± 0.5
- CCC1=CN2C(=O)C2N1 → CCc1cnc[nH]1.[C-]#[O+]: 21.0 ± 0.6, -48.2 ± 0.6
- O=C1SC1(F)CBr → FC(=S)CBr.[C-]#[O+]: 22.3 ± 0.5, -5.8 ± 0.5
- C[C@@H](F)[C@@]1(N=O)CO1 → C=O.CC(F)C#[N+][O-]: 30.3 ± 2.1, 4.5 ± 0.6
- CC1(C)C2C(=O)N21 → CC1(C)C=N1.[C-]#[O+]: 32.6 ± 0.5, 0.3 ± 0.5
- CNC1CC1=O → C=CNC.[C-]#[O+]: 34.1 ± 0.4, -24.9 ± 0.4